Lowest calculated barriers found (gas phase, no zero-point energy; reactants and products apart; closed-shell steps only; machine-learned potential)

CBC.O=C(O)CCF

| product | barrier (kcal/mol) | reaction energy (kcal/mol) | kind |
|---|---|---|---|
| CB(C)OC(O)CCF | 6.3 ± 0.6 | -37.7 ± 0.6 | addition |
| CB(C)O.O=CCCF | 16.6 ± 0.6 | -27.3 ± 0.6 |  |
| CB(C)OC(=O)CCF.[H][H] | 20.6 ± 0.6 | -22.1 ± 0.6 |  |
| C.CBOC(=O)CCF | 29.1 ± 0.6 | -27.4 ± 0.6 |  |
| CB(C)C(CF)C(=O)O.[H][H] | 29.6 ± 0.6 | +1.2 ± 0.6 |  |
| CBCC(O)(O)CCF | 70.7 ± 0.6 | +0.2 ± 0.6 | addition |

C=C(CN)NP.CC1(O)CN1O

| product | barrier (kcal/mol) | reaction energy (kcal/mol) | kind |
|---|---|---|---|
| C[C@@]1(O)CN1OC[C@@H](CN)NP | 63.7 ± 0.9 | -9.1 ± 0.8 | addition |

C1=CCC=C1.O=CCC(=O)O

| product | barrier (kcal/mol) | reaction energy (kcal/mol) | kind |
|---|---|---|---|
| O=CC[C@@]1(O)O[C@@H]2C=C[C@H]1C2 | 34.6 ± 0.4 | +4.7 ± 0.5 | [4+2] cycloaddition |
| O=CCC(=O)OC1CC=CC1 | 36.8 ± 0.5 | -12.6 ± 0.5 | addition |
| O=CCC(O)(O)C1C=CC=C1 | 38.4 ± 0.4 | -2.6 ± 0.5 | addition |
| O=C[C@@H](C(=O)O)[C@@H]1C=CCC1 | 45.9 ± 0.4 | -19.0 ± 0.4 | addition |
| O=C/C=C(\O)OC1CC=CC1 | 45.9 ± 0.5 | +6.4 ± 0.4 | addition |

CCCC(O)C#CC(=S)Br

| product | barrier (kcal/mol) | reaction energy (kcal/mol) | kind |
|---|---|---|---|
| C=CC.OC=C=CC(=S)Br | 55.3 ± 0.7 | +21.4 ± 0.7 | loss of propene |
| CCCC1OC1=C=C(S)Br | 59.9 ± 0.7 | +22.8 ± 0.7 |  |
| CC[C@@H]1C(=C=C(S)Br)[C@@H]1O | 68.0 ± 2.1 | +21.2 ± 0.7 |  |
| C[C@@H]1CC(O)=C[C@H]1C(=S)Br | 68.6 ± 0.8 | -37.2 ± 0.7 |  |
| C#CC(=S)Br.CCCC=O | 71.8 ± 0.7 | +17.0 ± 0.7 |  |
| CC[C@@H]1[C@@H](O)[C@H]1C1=C(Br)S1 | 74.4 ± 0.7 | +25.7 ± 0.7 |  |
| CCCC1O/C1=C/C(=S)Br | 80.2 ± 0.7 | -4.1 ± 0.7 |  |
| CCC.O=CC#CC(=S)Br | 95.1 ± 0.7 | +19.2 ± 0.7 |  |

O=C(O)CCF.S

| product | barrier (kcal/mol) | reaction energy (kcal/mol) | kind |
|---|---|---|---|
| OC(O)(S)CCF | 40.5 ± 0.5 | +6.8 ± 0.5 | addition |
| O.O=C(S)CCF | 47.3 ± 0.5 | +6.9 ± 0.5 |  |
| F.O=C(O)CCS | 67.2 ± 0.5 | -9.5 ± 0.5 |  |
| OC(CCF)OS | 99.5 ± 0.5 | +24.8 ± 0.5 | addition |

C=C/C=C\OC.O=C(O)CCCl

| product | barrier (kcal/mol) | reaction energy (kcal/mol) | kind |
|---|---|---|---|
| CO/C=C\C(C)OC(=O)CCCl | 34.3 ± 0.9 | -14.0 ± 0.8 | addition |
| CO/C=C\CCOC(=O)CCCl | 40.4 ± 0.8 | -11.9 ± 0.8 | addition |
| C=CC(COC)OC(=O)CCCl | 42.3 ± 0.8 | -8.3 ± 0.8 | addition |
| C=CC(COC)O/C(O)=C\CCl | 52.4 ± 0.8 | +14.1 ± 0.8 | addition |
| COC/C=C\CC(CCl)C(=O)O | 54.6 ± 2.2 | -15.6 ± 0.8 | addition |
| C=C=C[C@@H](OC)O[C@H](O)CCCl | 63.9 ± 0.8 | +22.0 ± 0.8 | addition |

CNC.C[Si](C)(C)CC(=O)O

| product | barrier (kcal/mol) | reaction energy (kcal/mol) | kind |
|---|---|---|---|
| CN(C)C(O)(O)C[Si](C)(C)C | 35.5 ± 0.8 | +2.9 ± 0.8 | addition |

C=C(C)/N=C/C.NC1(O)CS1

| product | barrier (kcal/mol) | reaction energy (kcal/mol) | kind |
|---|---|---|---|
| CC(C)=N[C@@H](C)O[C@]1(N)CS1 | 42.0 ± 0.8 | -18.3 ± 0.8 | addition |
| C=C(C)N[C@@H](C)N[C@@]1(O)CS1 | 50.8 ± 0.8 | -15.1 ± 0.8 | addition |
| CC/N=C(/C)CNC1(O)CS1 | 52.5 ± 0.8 | -11.5 ± 0.8 | addition |